Isomers, calculated energies in eV (gas phase, no zero-point energy; best shapes found; ±0.03 eV)

| isomer | energy |
|---|---|
| C=CCC#[N+]C(C)(C)C | 0.00 |
| CC(C)(C)[N+]#CC1CC1 | 0.08 |
| CC(C)(C)C#[N+]C1CC1 | 0.34 |
| CC(C)(C)/[NH+]=C1/[C@H]2C[C@@H]12 | 0.78 |

| isomer | energy |
|---|---|
| CCC(=O)/N=C(/C)S | 0.00 |
| C=C(S)NC(=O)CC | 0.11 |
| C=C([S-])[NH2+]C(=O)CC | 1.45 |
| C=C([SH2+])/N=C(\[O-])CC | 2.61 |